[1,2] shift of a group, calculated reaction energy (electronic energies, gas phase; closed-shell steps only; from a machine-learned potential, ±0.5 kcal/mol)

(reaction energy; kcal/mol)
CC(N)OON=O | CC(N)O[N+](=O)[O-] | -31.5
CP(C)CCl | C=P(C)(C)Cl | 3.0
NCC(O)(CC[SiH3])ONS | N=[SH]OC(O)(CN)CC[SiH3] | -6.8
CO/N=C(\O)P1CO1 | CON([C]O)P1CO1 | 27.1
O=[N+]([O-])CCl | O=NOCCl | -3.4
CC([NH3+])[N+](=O)[O-] | CC([NH3+])ON=O | -10.8
CC(C)(N)CON | CC(C)(N)C[NH2+][O-] | 13.4
CC([NH3+])C#N | [C-]#[N+]C(C)[NH3+] | 19.1
CC1OCC(N)=C(Br)S1 | C[C@@H]1OC[C@](Br)([C]N)S1 | 30.6